Calculated relative energies of isomers, kcal/mol (electronic energies, gas phase; best shapes found; from a machine-learned potential, ±0.6 kcal/mol)

O=C=C(S)C/N=C/O  0.0
C=NC(O)OC#CS  44.8
C=NC(O)[O+]=C=C[S-]  64.8

CO[C@@H]1C=C[C@H](CN)C=C1  0.0
COC1=C[C@@H]2[C@H](C1)[C@@H]2CN  5.7
CO[C@H]1C=C[C@H]2CN[C@H]2C1  9.2
CO[C@H]1[C@H]2C=C(CN)C[C@H]21  9.6

C/N=C1\OC(C)CC(O)=C1C  0.0
CN=C=C(C)C(=O)CC(C)O  16.9
CN=C=C(C)[C@]1(O)C[C@H](C)O1  37.9

CC(=C\O)/C(N)=N\O  0.0
C/C(=C\O)C(=N)NO  4.4
CC(=C\O)/C(N)=[NH+]/[O-]  5.7
C/C(=C\O)C1(N)NO1  18.9